Isomers by computed energy, kcal/mol (gas phase, electronic energies; best shapes found; ±0.6 kcal/mol)

isomer,energy
CCC1=C[C@H](N)O[C@H]1C,0
CC/C(=C/C=N)C(C)O,11
C=C/C(=C\C(N)O)CC,14
CC/C(=C/[C]N)C(C)O,40

isomer,energy
NO/C=C(\F)C=O,0
O/C=C(/F)C1NO1,11
NOC1OC=C1F,28

isomer,energy
C#CSC(=C)C(C)C,0
C=C(C1=CS1)C(C)C,7
C=C1S[C]CCC1C,8
CC(C)C1=[S+][C-]=CC1,19

isomer,energy
CC(O)/C(Cl)=C\C=N,0
C=C(O)/C(Cl)=C/NC,2
C=NC/C(Cl)=C(\C)O,3
C=C(O)/C(Cl)=C\CN,6
C/C(O)=C(/Cl)C1CN1,12
C=[NH+][CH-]/C(Cl)=C(\C)O,28

isomer,energy
CC1=C(Cl)O[C@H](C)O[C@@H]1C,0
CCO/C(C)=C(/C)C(=O)Cl,3
CCO/C(Cl)=C(/C)C(C)=O,6